Isomers by computed energy, kJ/mol (electronic energies, gas phase; best shapes found; from a machine-learned potential)

C=CC1=CC1C=C=O < O=C=CCC=C1C=C1 < C#COC1(C=C)C=C1
0, 42 ± 1, 171 ± 1

CC1(C(=O)O)CP1 < CC1=C(O)OPC1 < CC1(CP)OC1=O < CC1=CPC1(O)O
0, 13 ± 2, 123 ± 2, 128 ± 2

CC1(N)NC(=O)NC1=C=O < NC1(N)CC(=O)N=C1C=O < CC1(N)NC(O)=NC1=C=O < CC(N)(N)C(=C=O)N=C=O
0, 13 ± 3, 44 ± 3, 59 ± 3

CC1CC=C(S)[SiH2]1 < CC1CCC(=S)[SiH2]1 < CC1CCC(S)=[SiH]1
0, 12 ± 2, 100 ± 2

C/N=C1/CC(NC)CO1 < CNC1=CC(NC)CO1 < C/N=C/CC(C=O)NC < CN=C=CC(CO)NC
0, 37 ± 3, 47 ± 3, 119 ± 3

CNC(=O)C(=O)N=O < C/N=C(/O)C(=O)N=O < COC(=N)C(=O)N=O < CN1C(=O)C1(O)N=O < C/N=C1\OC1(O)N=O
0, 68 ± 9, 73 ± 2, 136 ± 2, 166 ± 2

O=NC1=C(Cl)C(=O)OC1Cl < O=NC1=COC(=O)C1(Cl)Cl < O=C/C(N=O)=C(/Cl)C(=O)Cl < O=C1OC2ON=C2C1(Cl)Cl < O=CC1(N=O)C(=O)C1(Cl)Cl
0, 26 ± 9, 71 ± 9, 88 ± 9, 227 ± 9

N=C1NCC1=O < [O-]C1=C=[NH+]CN1 < O=C=C1NCN1 < C=[NH+]C([NH-])=C=O
0, 52 ± 2, 177 ± 2, 201 ± 9

CC1BN(CN)C=C1 < BN1C=CC(C)NC1 < BN(C=C=CC)CN < BN1[CH-]/C(=C/C)[NH2+]C1
0, 22 ± 2, 140 ± 2, 307 ± 3

N=C1C[C@@](O)(ON)CC[C@@H]1O < C[C@@H]1N/C(=C\O)C[C@]1(O)ON < C=CC(O)(C/C(N)=C/O)ON < C=C(N)C(O)C/C=C(/O)ON
0, 66 ± 3, 116 ± 3, 127 ± 3